Isomers, calculated energies in kcal/mol (electronic energies, gas phase; best shapes found; from a machine-learned potential, ±0.8 kcal/mol)

isomer,energy
C=C[C@](C)(Cl)[C@@](C)(O)C=O,0.0
C[C@H]1O[C@@](C)(C=O)[C@@]1(C)Cl,5.9
C/C(O)=C/OC/C=C(\C)Cl,15.5

---

isomer,energy
CC(=N)C(=O)Cc1cc[nH]c1,0.0
CC1=NC2NCC=C2CC1=O,10.9
C=CC1CC(=O)C(C)=NC1=N,12.7
CC(=N)C(=O)CC1=CCN=C1,14.2
C=C1NC2NCC=C2CC1=O,17.0
C=NC1N=C(C)C(=O)CC1=C,25.3

---

isomer,energy
CC[C@H]1C(=O)C(=S)[C@]1(C)CC,0.0
C/C=C/C(C)(CC)C(=S)C=O,5.2
C=C[C@H]1[C@@](C)(CC)[C@@]1(S)C=O,11.7

---

isomer,energy
C=C(C)C(C)CNC=O,0.0
COC1CC(C)=CCN1,15.6
CNC/C=C(/C)CC=O,23.8